Computed reactions, easiest found (gas phase, no zero-point energy; relative to separate molecules; products apart, ions in contact; closed-shell steps only; from a machine-learned potential)

reaction, reaction energy, barrier (kcal/mol)
CC(C)(O)/C(Cl)=N\O -> CC(C)(O)/C(O)=N\Cl | -15 ± 1 | 63 ± 1
CC(C)(O)/C(Cl)=N\O -> C.C/C(O)=C(/Cl)N=O | 22 ± 1 | 69 ± 1
CC(C)(O)/C(Cl)=N\O -> C=C(C)/C(Cl)=N\O.O | 15 ± 1 | 75 ± 1
CC(C)(O)/C(Cl)=N\O -> CC(C)(O)C(Cl)N=O | 15 ± 1 | 77 ± 1
CC(C)(O)/C(Cl)=N\O -> CC1(C)OC1(Cl)NO | 18 ± 1 | 79 ± 1
F[C@H]1C[C@@H]2C[C@H](O1)[SiH2]N2 -> F[SiH2]NC1CC=[O+][CH-]C1 | 13 ± 1 | 39 ± 1
F[C@H]1C[C@@H]2C[C@H](O1)[SiH2]N2 -> C1=C[C@@H]2C[C@H](O1)[SiH2]N2.F | 18 ± 1 | 51 ± 1
F[C@H]1C[C@@H]2C[C@H](O1)[SiH2]N2 -> O[C@@H](F)C[C@@H]1CC=[SiH]N1 | 27 ± 1 | 75 ± 1
F[C@H]1C[C@@H]2C[C@H](O1)[SiH2]N2 -> O[C@@H](F)C[C@@H]1C=C[SiH2]N1 | 0 ± 1 | 78 ± 1
F[C@H]1C[C@@H]2C[C@H](O1)[SiH2]N2 -> F[C@H]1C[C@@H]2[CH-][C@H](O1)[SiH2][NH2+]2 | 65 ± 1 | 79 ± 1
F[C@H]1C[C@@H]2C[C@H](O1)[SiH2]N2 -> O[C@H]1C[C@@H](/C=C/F)N[SiH2]1 | 18 ± 1 | 89 ± 1
F[C@H]1C[C@@H]2C[C@H](O1)[SiH2]N2 -> C[C@H](F)O[C@H]1CC=N[SiH2]1 | 13 ± 1 | 103 ± 1
F[C@H]1C[C@@H]2C[C@H](O1)[SiH2]N2 -> C[C@@H]1O[C@@H](F)CC=N[SiH2]1 | 14 ± 1 | 114 ± 1
C[C@H](N)C[C@@H](Br)C(C)(C)N -> Br.CC(N)/C=C/C(C)(C)N | 23 ± 1 | 51 ± 1
C[C@H](N)C[C@@H](Br)C(C)(C)N -> CC([NH3+])/C=C/C(C)(C)N.[Br-] | 9 ± 1 | 64 ± 1
C[C@H](N)C[C@@H](Br)C(C)(C)N -> CC([NH3+])/C=C\C(C)(C)N.[Br-] | 11 ± 1 | 68 ± 1
C[C@H](N)C[C@@H](Br)C(C)(C)N -> C=C(C)N.CC(N)CCBr | 21 ± 1 | 91 ± 1
C[C@H](N)C[C@@H](Br)C(C)(C)N -> CC(C)=N.CC(N)CCBr | 18 ± 1 | 100 ± 1
CC1=C(N=S)N1.CN(BO)CS -> CC1N/C1=N/SB(O)N(C)CS | -86 ± 2 | 5 ± 2
CC1=C(N=S)N1.CN(BO)CS -> CN(BO)[C@H](S)[C@]1(C)N/C1=N/S | -64 ± 2 | 27 ± 2